[R]CSSCS: computed barriers for 6 substituents R (gas phase, no zero-point energy; products apart; closed-shell steps only; lowest routes found; from a machine-learned potential)

R = tert-butyl: CC(C)(C)CSSCS → CC(C)(C)CS.S=CS

| R | barrier (kcal/mol) | reaction energy (kcal/mol) |
|---|---|---|
| carboxymethyl | 68.8 ± 0.6 | 21.2 ± 0.7 |
| cyclopropyl | 68.7 ± 0.6 | 22.1 ± 0.6 |
| tert-butyl | 68.6 ± 0.6 | 21.4 ± 0.6 |
| methylsulfinyl | 71.7 ± 2.1 | 21.6 ± 0.6 |
| cyano | 72.5 ± 0.5 | 23.1 ± 0.5 |
| dimethylamino | 72.0 ± 0.6 | 21.5 ± 0.6 |